Computed barriers and reaction energies (gas phase, electronic energies; reactants and products apart; closed-shell steps only; machine-learned potential)

CN(Cc1c[cH:4]c(C(F)(F)F)c[cH:3]1)[CH:2]=[CH2:1]>>CN1CC2=C[C@H:4]3C(C(F)(F)F)=C[C@@H:3]2[CH2:1][C@@H:2]13
formed C1–C3, C2–C4
energy change +2.75 ± 0.05 eV, Ea = 2.95 ± 0.05 eV

C=[CH:1][N:2](C)[CH2:3]c1ccc(C(F)(F)F)c[cH:4]1>>C=[C:1]=[N:2]C.FC(F)(F)C1=C[CH2:4]C(=[CH2:3])C=C1
broken C1–H5, N2–C3; formed C4–H5
energy change +2.26 ± 0.05 eV, Ea = 3.43 ± 0.05 eV

N=C(O)C[C:2]#[CH:1].OCC[CH2:4]N=[O:3]>>N=C(O)C/[CH:2]=[CH:1]/[O:3]/N=[CH:4]\CCO
broken C4–H5; formed C1–O3, C2–H5
energy change -1.93 ± 0.04 eV, Ea = 1.67 ± 0.04 eV

N=C(O)C[C:2]#[CH:1].O=NCCC[OH:3]>>N=C(O)C[C:2](=[CH2:1])[O:3]CCCN=O
broken O3–H4; formed C1–H4, C2–O3
energy change -1.51 ± 0.04 eV, Ea = 2.29 ± 0.04 eV

N=C(O)C[C:2]#[CH:1].O=NCCC[OH:3]>>N=C(O)C/[CH:2]=[CH:1]/[O:3]CCCN=O
broken O3–H4; formed C1–O3, C2–H4
energy change -1.39 ± 0.04 eV, Ea = 2.46 ± 0.04 eV

N=C(O)C[C:2]#[CH:1].O=NC[CH2:3]CO>>N=C(O)C[C:2](=[CH2:1])[CH:3](CO)CN=O
broken C3–H4; formed C1–H4, C2–C3
energy change -1.59 ± 0.04 eV, Ea = 3.42 ± 0.09 eV

C#C[CH2:1][C:2](=N)O.O=NCCC[OH:3]>>C#C[CH2:1][O:3]CCCN=O.N=[CH:2]O
broken C1–C2, O3–H4; formed C1–O3, C2–H4
energy change +0.64 ± 0.04 eV, Ea = 4.35 ± 0.09 eV

CCC[CH:3]([C:2](=O)C#[CH:1])[OH:4]>>CCC[CH:3]=[O:4].O=[C:2]=C=[CH2:1]
broken C2–C3, O4–H5; formed C1–H5
energy change +0.91 ± 0.02 eV, Ea = 2.05 ± 0.02 eV

C#CC(=[O:1])[CH:2](O)CCC>>C#C/C([OH:1])=[C:2](\O)CCC
broken C2–H3; formed O1–H3
energy change +0.24 ± 0.02 eV, Ea = 3.24 ± 0.02 eV

C#CC(=O)[CH:1]([OH:2])[CH2:3]CC>>C#CC(=O)/[CH:1]=[CH:3]/CC.[OH2:2]
broken C1–O2, C3–H4; formed O2–H4
energy change +0.49 ± 0.02 eV, Ea = 3.35 ± 0.02 eV

C[CH2:5]C[CH:4](O)[C:3](=O)[C:2]#[CH:1]>>C[C@H:5]1C[C@H:4](O)[C:2](=[C:3]=O)[CH2:1]1
broken C3–C4, C5–H6; formed C1–C5, C1–H6, C2–C4
energy change -1.16 ± 0.02 eV, Ea = 3.36 ± 0.02 eV

CCCC(C(=O)[C:2]#[CH:1])[OH:3]>>CCCC1C(=O)[CH:2]=[CH:1][O:3]1
broken O3–H4; formed C1–O3, C2–H4
energy change -1.49 ± 0.02 eV, Ea = 3.44 ± 0.02 eV

OC(CC[CH3:3])C(C#[CH:1])=[O:2]>>OC1CC[CH2:3][CH:1]=C=C1[OH:2]
broken C3–H4; formed C1–C3, O2–H4
energy change +0.17 ± 0.02 eV, Ea = 3.65 ± 0.02 eV

C[SiH2]/[C:4](=N\[CH:3]1C[C:2]1=[CH2:1])C(=S)Br>>C[SiH2][CH:4](/N=[CH:3]/C[C:2]#[CH:1])C(=S)Br
broken C1–H5, C2–C3; formed C4–H5
energy change -0.24 ± 0.03 eV, Ea = 1.93 ± 0.03 eV

C=C1C[CH:1]1/N=C(\[SiH2]C)[C:2](=S)[Br:3]>>C=C1C/[C:1]1=N/C([SiH2]C)=[C:2]=S.[BrH:3]
broken C1–H4, C2–Br3; formed Br3–H4
energy change +1.12 ± 0.03 eV, Ea = 2.17 ± 0.04 eV

C=[C:1]1C[CH:2]1/N=C(/C(Br)=[S:4])[SiH2:3]C>>C=[CH:1]C/[CH:2]=N/C1=C(Br)[S:4][SiH:3]1C
broken C1–C2, Si3–H5; formed C1–H5, Si3–S4
energy change -2.06 ± 0.03 eV, Ea = 2.35 ± 0.09 eV

C=C1C[CH:1]1/N=C(\[SiH2]C)C(Br)=[S:2]>>C=C1C/[C:1]1=N\C([SiH2]C)=C(/Br)[SH:2]
broken C1–H3; formed S2–H3
energy change +0.44 ± 0.03 eV, Ea = 3.10 ± 0.03 eV

CC(O)(C(C)(C)[NH2:3])[C:1](C)=[O:2]>>CC1(C)[C@@](C)(O)[C@:1](C)([OH:2])[NH:3]1
broken N3–H4; formed C1–N3, O2–H4
energy change +0.56 ± 0.03 eV, Ea = 2.16 ± 0.03 eV

CC(=[O:1])[C:2](C)(O)[C:3](C)(N)[CH3:4]>>C/C([OH:1])=[C:2](/C)O.C[C:3](N)=[CH2:4]
broken C2–C3, C4–H5; formed O1–H5
energy change +1.51 ± 0.03 eV, Ea = 2.29 ± 0.03 eV

C[C:1](=O)[C:2](C)([OH:3])[C:4](C)(C)[NH2:5]>>C[C:1](=O)[O:3][C:2](C)=[C:4](C)C.[NH3:5]
broken C1–C2, O3–H6, C4–N5; formed C1–O3, N5–H6
energy change +0.31 ± 0.03 eV, Ea = 3.15 ± 0.03 eV

CC(C)(N)[C:2](O)([C:1](C)=O)[CH3:3]>>CC(C)(N)[C:2](O)=[CH2:3].C[CH:1]=O
broken C1–C2, C3–H4; formed C1–H4
energy change +1.14 ± 0.03 eV, Ea = 3.68 ± 0.03 eV

CC(=O)[C:1](C)([OH:2])[C:3](C)(C)N>>CC(=O)[C:1](C)=[O:2].C[CH:3](C)N
broken C1–C3, O2–H4; formed C3–H4
energy change +0.70 ± 0.03 eV, Ea = 3.78 ± 0.03 eV

CC(=O)[C:1](C)(O)[C:2](C)(C)[NH2:3]>>CC(=O)[CH:1](C)O.C[C:2](C)=[NH:3]
broken C1–C2, N3–H4; formed C1–H4
energy change +0.75 ± 0.03 eV, Ea = 4.11 ± 0.03 eV

CC(=C=S)C1=C[CH2:1][O:2]1>>CC(=C=S)C(C=[CH2:1])=[O:2]
broken C1–O2
energy change -1.29 ± 0.02 eV, Ea = 1.14 ± 0.02 eV

CC(C1=[CH:2]CO1)=[C:1]=S>>CC1=C2OC[CH:2]2[C:1]1=S
formed C1–C2
energy change +1.05 ± 0.02 eV, Ea = 1.53 ± 0.03 eV

CC(C1=C[CH2:2]O1)=[C:1]=S>>C/C(=C1/C=[CH:2]O1)[CH:1]=S
broken C2–H3; formed C1–H3
energy change -0.16 ± 0.02 eV, Ea = 3.69 ± 0.03 eV